Calculated barriers (gas phase, no zero-point energy; relative to separate molecules; closed-shell steps only)

From CSC1C=C1.NO[C]C1=CC1

| product | barrier (kcal/mol) |
|---|---|
| CS/C=C\C=C(\ON)C1=CC1 | 8.5 ± 0.8 |

* * *

From CPN(C)CCN(C)BN

| product | barrier (kcal/mol) |
|---|---|
| CPN(C)CC[NH+](C)[BH-]=N | 60.3 ± 0.7 |
| C=CN(C)PC.CNBN | 81.5 ± 0.7 |
| CPN(C)CCNB(C)N | 134.4 ± 2.1 |